Calculated reactions (electronic energies, gas phase; products apart)

NC[C@@H:1]([Cl:2])[CH2:3][Si@@H:4](N)S → NC[CH:1]=[CH2:3].N[SiH:4](S)[Cl:2] (fragmentation): broken C1–Cl2, C3–Si4; formed Cl2–Si4; barrier 143 ± 2 kJ/mol, ΔE = -15 ± 2 kJ/mol

NC[C@@H:1]([Cl:2])[CH2:3][Si@@H](N)S → NC/[CH:1]=[CH:3]/[SiH](N)S.[ClH:2] (loss of hydrogen chloride): broken C1–Cl2, C3–H4; formed Cl2–H4; barrier 205 ± 2 kJ/mol, ΔE = 82 ± 2 kJ/mol

NC[C@@H](Cl)[CH2:1][Si@@H:2](N)[SH:3] → NCC(Cl)[CH3:1].N[SiH:2]=[S:3] (fragmentation): broken C1–Si2, S3–H4; formed C1–H4; barrier 220 ± 2 kJ/mol, ΔE = 68 ± 2 kJ/mol

N[Si@@H](S)C[C@H:2](Cl)C[NH2:1] → N[SiH](S)C[C-:2](Cl)C[NH3+:1] ([1,3] hydrogen shift): broken C2–H3; formed N1–H3; barrier 276 ± 2 kJ/mol, ΔE = 259 ± 2 kJ/mol

N[Si@H](S)C[C@@H:3](Cl)[CH2:2][NH2:1] → N[SiH](S)C[CH2:3]Cl.[NH:1]=[CH2:2] (fragmentation): broken N1–H4, C2–C3; formed C3–H4; barrier 452 ± 2 kJ/mol, ΔE = 105 ± 2 kJ/mol

* * *

CC(=S)C(C)(C)/C(C#[CH:1])=C/[CH3:2] → CC(=S)C(C)(C)C(=C=[CH2:1])C=[CH2:2] ([1,5] hydrogen shift): broken C2–H3; formed C1–H3; barrier 218 ± 3 kJ/mol, ΔE = 3 ± 3 kJ/mol

C#C/[C:1](C(C)(C)C(=S)[CH3:3])=[CH:2]\C → C#C[C:1]1([CH2:2]C)C(C)(C)C(=S)[CH2:3]1 (rearrangement): broken C3–H4; formed C1–C3, C2–H4; barrier 235 ± 9 kJ/mol, ΔE = 9 ± 3 kJ/mol

C/C=[C:2](\C#[CH:1])[C:3](C)(C(C)=S)[CH3:4] → CC(=S)[C:3](C)=[CH2:4].CC=[C:2]=C=[CH2:1] (fragmentation): broken C2–C3, C4–H5; formed C1–H5; barrier 245 ± 3 kJ/mol, ΔE = 125 ± 3 kJ/mol

C#C/C(=C\C)C(C)(C)C([CH3:1])=[S:2] → C#C/C(=C\C)C(C)(C)C(=[CH2:1])[SH:2] ([1,3] hydrogen shift): broken C1–H3; formed S2–H3; barrier 247 ± 3 kJ/mol, ΔE = 15 ± 3 kJ/mol